[1,5] shift of a group, calculated reaction energy (gas phase, electronic energies; closed-shell steps only)

reaction energy in kJ/mol
FC1C=CN=C1Br | FC1(Br)C=CC=N1 | -21 ± 2
Nc1c(F)s[nH]c1=S | N/C(C(F)=S)=C1/NS1 | 164 ± 2
C#C/C(=C\CO)C(=C)C | C=CC(=C=CO)C(=C)C | 2 ± 2
CC/C=C(C)\C(Br)=C\C(=O)Cl | C=C/C(C)=C(/Br)C(C)C(=O)Cl | -11 ± 3
CC1CN=CC=C1O | CN1C=CC(O)=CC1 | 40 ± 2
B[C@]1(CCC)C[C@H](S)[C@@H](C)O1 | CCC[C@@]1(O[C@H](C)C=[SH+])[BH2-]C1 | 267 ± 9